Isomers, calculated energies in kcal/mol (gas phase, no zero-point energy; best shapes found; from a machine-learned potential, ±0.7 kcal/mol)

COC1(CO)CCOCS1 < COC(CO)CCOC=S < C=CC(CO)(OC)SCO
0.0, 5.7, 12.1